Partners for COC(=O)C(C)=N: lowest computed barriers found (gas phase, no zero-point energy; relative to separate molecules; ±0.6 kcal/mol)

- hydrogen chloride → COC(=O)C(C)(N)Cl (barrier 11 kcal/mol, reaction energy -15 kcal/mol)
- cyclopentadiene → COC(=O)[C@@]1(C)N[C@H]2C=C[C@@H]1C2 (barrier 18 kcal/mol, reaction energy -17 kcal/mol)
- hydrogen sulfide → COC(=O)C(C)(N)S (barrier 27 kcal/mol, reaction energy -15 kcal/mol)
- formonitrile oxide → CO/C=N\OC(=O)C(C)=N (barrier 39 kcal/mol, reaction energy -20 kcal/mol)
- ammonia → COC(N)(O)C(C)=N (barrier 43 kcal/mol, reaction energy 2 kcal/mol)
- 1-methoxybutadiene → C=CC(COC)NC(=C)C(=O)OC (barrier 46 kcal/mol, reaction energy -11 kcal/mol)